Addition, calculated (gas phase, electronic energies; relative to separate molecules; closed-shell steps only)

(barrier, reaction energy; kcal/mol)
- FC1=CSCC1.O=C1C=NC1Cl → O=C1C(Cl)=N[C@H]1[C@H]1SCC[C@@H]1F: 33.8 ± 0.8, -32.7 ± 0.8
- CC1CCP1.NC1=CCC=C1 → C[C@H]1CCP1[C@@H]1CCC=C1N: 29.5 ± 0.8, -24.4 ± 0.8
- CC1BCC=C1.S=C=NCBr → CC1=CC(C(=S)NCBr)CB1: 25.9 ± 0.9, -29.6 ± 0.8
- CN=S.NC(S)=C=CCN1OS1 → C=NSC(N)(S)/C=C\CN1OS1: 19.1 ± 2.2, -47.7 ± 2.2
- N/C(=C\Cl)CS.N=C=C(O)SF → N=C(C(=O)SF)C(N)(CS)CCl: 22.0 ± 0.8, -49.3 ± 0.8
- CNC#CNO.CO/C=N/O → CN=C=C(NO)C(NO)OC: 23.5 ± 0.8, -24.2 ± 0.8
- C#CC(S)Cl.[C-]#[N+]/C=C/O → [C-]#[N+]/C=C/O/C=C/C(S)Cl: 52.5 ± 0.7, -31.6 ± 0.7
- NC#CCS.NCCC1=CN1 → N=C=C(CS)C1(CCN)CN1: 11.6 ± 0.8, -75.8 ± 0.8
- CC(Cl)=C=N.N#C/C(Cl)=C/O → C[C@](Cl)(C#N)[C@@H](O)C(Cl)=C=N: 32.7 ± 0.8, -18.0 ± 0.8
- C/C(C=S)=N/S.O=C1[C@H]2S[C@@]12F → CC(=C=S)N(S)[C@]1(O)[C@H]2S[C@]21F: 47.1 ± 0.8, -0.6 ± 0.9
- C/C(Cl)=C/NO.CN=C(C)C → C=C(Cl)C(NO)C(C)(C)NC: 37.2 ± 0.8, -9.0 ± 0.8
- C#CC1=CN1.S/C(=C\Cl)[C-]1C2O[S+]12 → C=[C-]C1=C[NH+]1C(Cl)C(=S)[C-]1C2O[S+]12: 17.0 ± 0.9, -8.6 ± 0.9
- COC(=O)SN.NC(O)CO → CO[C@](O)(N[C@@H](O)CO)SN: 45.8 ± 0.8, +4.3 ± 0.8
- C=C/C=C/[SiH3].FCC1C=CC1 → C=C[C@H](C=[SiH2])[C@@H]1CC[C@H]1CF: 37.7 ± 0.8, -5.2 ± 0.8
- CCC(S)CO.[SiH3][C@H]1C2=C[C@@H]21 → CC[C@@H](S)CO[C@@H]1[C@@H]2[C@@H]([SiH3])[C@H]12: 53.1 ± 0.8, -49.9 ± 0.8
- C=CC(Cl)ON.CCSS → CCSSCCC(Cl)ON: 55.7 ± 0.7, -27.4 ± 0.7
- CC(C)(F)CN.CO/C=C(\C)O → CO[C@H](NCC(C)(C)F)[C@H](C)O: 61.7 ± 0.8, -20.4 ± 0.8
- CC(=O)SCN.CPC(C)=C=N → CP[C@H](C)C(=N)[C@@H](N)SC(C)=O: 73.0 ± 0.8, -28.6 ± 0.8
- C=C(CO)NC.CC1=C[C@H]2N[C@@H]12 → C/N=C(/CO)C[C@H]1[C@H](C)[C@@H]2N[C@H]12: 29.2 ± 0.9, -39.8 ± 0.8
- C=C/C=C/[SiH3].FCC1C=CC1 → C[C@H](/C=C/[SiH3])[C@@H]1C=C[C@H]1CF: 36.0 ± 0.8, -22.7 ± 0.8
- C=C=C.[CH2-][S+](C)C → C=[C-]CC[S+](C)C: 29.4 ± 0.5, +6.5 ± 0.5
- C#CN(S)N=C.O=C(Br)CCl → C=NN(S)C(=C)O/C(Br)=C/Cl: 33.4 ± 0.8, -19.0 ± 0.8
- COC(=S)CP.FC1(F)CO1 → CO[C@](S)(CP)[C@@H]1OC1(F)F: 74.0 ± 0.8, -4.6 ± 0.8
- CC1CCNN1.CC1NC=C1S → C[C@H]1CCN([C@@H]2N[C@@H](C)[C@H]2S)N1: 57.5 ± 0.8, -27.3 ± 0.8